Easiest reactions found, calculated (gas phase, electronic energies; reactants and products apart; closed-shell steps only; from a machine-learned potential, ±0.8 kcal/mol)

product, barrier, reaction energy (kcal/mol)

C[Si](C)(Cl)CC=O.c1ccncc1
C[Si](C)(Cl)C[C@@H]1O[C@@H]2C=C[C@H]1N=C2	39.4	+17.9
C[Si](C)(Cl)/C=C/OC1C=CN=CC1	56.3	+24.5
C[Si](C)(Cl)CC(O)c1ccncc1	78.8	-14.0
C[Si](Cl)(CC=O)CC1C=CNC=C1	83.6	+10.1

---

C[Si](C)(C)Cl.c1ccncc1
C[Si](C)(C)c1cccnc1.Cl	61.3	+26.8
C[Si](C)(Cl)CC1C=CCC=N1	72.0	+11.2
C[Si](C)(Cl)CC1C=CCN=C1	73.5	+14.1
C[Si](C)(Cl)CC1C=CNC=C1	83.5	+10.3
C.C[Si](C)(Cl)c1ccccn1	84.6	-1.5

---

C#CCC[Si](C)(C)Cl.c1ccncc1
C[Si](C)(Cl)CCC1=C[C@@H]2C=C[C@H]1N=C2	35.1	-13.6
C[Si](C)(Cl)CC=C=CC1CC=CC=N1	47.7	+5.3

---

C=CC[Si](C)(C)Cl.[SiH4]
C[Si](C)(Cl)CCC[SiH3]	50.2	-29.1
CC([SiH3])C[Si](C)(C)Cl	57.2	-27.3

---

COC[Si](C)(C)Cl.[SiH4]
COC[SiH](C)C.[SiH3]Cl	45.2	+5.0
CO[SiH3].C[Si](C)(C)Cl	58.2	-44.4
C.C[Si](C)(Cl)CO[SiH3]	66.7	-43.1
COC[Si](C)(Cl)C[SiH3].[H][H]	76.7	+3.2
COC([SiH3])[Si](C)(C)Cl.[H][H]	77.5	+6.3

---

C[Si](C)(Cl)CC1CC1.[SiH4]
C[Si](C)(Cl)C[C@@H]1C[C@@H]1[SiH3].[H][H]	75.0	+4.6
C[Si](Cl)(C[SiH3])CC1CC1.[H][H]	76.5	+3.5
C[SiH](C)Cl.[SiH3]CC1CC1	82.1	+3.0